Computed reactions and their energies (electronic energies, gas phase; products apart; ±0.8 kcal/mol)

From BC[C@@H](CS)[C@@H](F)[C@@H](F)CC

| product | reaction energy (kcal/mol) | kind |
|---|---|---|
| CB[C@@H](CS)[C@@H](F)[C@@H](F)CC | -10.3 |  |
| BCC(CS)/C(F)=C/CC.F | 14.0 | loss of hydrogen fluoride |